Computed activation energies (gas phase, no zero-point energy; relative to separate molecules; machine-learned potential)

product, barrier (kcal/mol)

**N#CSC1C=CCN1**
C1=CC[NH+]=C1.N#C[S-]	14.3 ± 0.6
N#CNC/C=C\C=S	49.1 ± 0.6

**CC(C)CC(C)C(=O)N=[N+]=[N-]**
CC(C)CC(C)c1nnno1	18.1 ± 0.8
CC(C)CC(C)N=C=O.N#N	26.8 ± 0.8
CC(=C=O)CC(C)C.[N-]=[N+]=N	58.4 ± 0.8

**C=C(CC)C1[BH2-][S+]1C(=C)P**
CCC1=C[BH2-][S+]=C(P)CC1	14.6 ± 0.7
C=C1PC(C)(CC)C2[BH2-][S+]12	40.3 ± 2.1
C=C(CC)C1[BH2-][SH+]1.C=C=P	69.5 ± 0.7

**BC(C)=C=N.C1=CC2=C(C1)C2**
BC(=C)C(=N)[C@@]12CC=C[C@@H]1C2	6.8 ± 0.8
B[C@@]1(C)C(=N)[C@@]23CC2=C[C@@H]1C3	9.7 ± 0.8
B/C(C)=C\NC1C=CC2=C1C2	45.0 ± 0.9